Calculated relative energies of isomers, kcal/mol (gas phase, no zero-point energy; best shapes found; ±0.3 kcal/mol)

isomer,energy
O=CC1=CCOCO1,0.0
C=C(CO)C(=O)C=O,0.6
O=CC(=O)C1COC1,13.6
O=CC(O)=C1COC1,15.8

isomer,energy
C#CC(C)(C)C,0.0
C#CCC(C)C,1.0
C=C1CC1(C)C,4.9